Computed reactions, easiest found (gas phase, no zero-point energy; reactants and products apart; closed-shell steps only)

**COO.ClC1CO1**

| product | barrier (kcal/mol) | reaction energy (kcal/mol) | kind |
|---|---|---|---|
| COOCC(O)Cl | 40.1 ± 0.5 | -33.5 ± 0.5 |  |


**C[BH-]1[NH2+]C1C=N**

| product | barrier (kcal/mol) | reaction energy (kcal/mol) | kind |
|---|---|---|---|
| CB[NH2+]/C=C/[NH-] | 51.7 ± 0.4 | 50.9 ± 0.4 | ring opening |
| CB(N)CC=N | 54.6 ± 0.5 | -36.9 ± 0.4 |  |
| CC(BN)C=N | 55.5 ± 2.0 | -26.1 ± 0.4 |  |
| CBNCC=N | 62.7 ± 0.4 | -19.3 ± 0.4 |  |
| C=[BH-][NH2+]CC=N | 71.9 ± 0.5 | 28.3 ± 0.4 |  |


**C/C(O)=C/C=C/[SiH3]**

| product | barrier (kcal/mol) | reaction energy (kcal/mol) | kind |
|---|---|---|---|
| CC(=O)/C=C\C[SiH3] | 25.5 ± 0.5 | -7.2 ± 0.5 | [1,5] hydrogen shift |
| C[C@@]1(O)C=C[C@@H]1[SiH3] | 59.0 ± 0.5 | 15.8 ± 0.5 | ring closure (ring of 4) |
| CC(=O)C/C=C/[SiH3] | 60.9 ± 0.5 | -4.4 ± 0.5 | [1,3] hydrogen shift |
| C=C=C/C=C/[SiH3].O | 84.8 ± 0.5 | 31.9 ± 0.5 | loss of water |
| C/C(O)=C/C1C[SiH2]1 | 103.9 ± 0.6 | 12.7 ± 0.5 |  |


**C#[N+][O-].COC1CO1**

| product | barrier (kcal/mol) | reaction energy (kcal/mol) | kind |
|---|---|---|---|
| COC1CO1.[C-]#[N+]O | 41.1 ± 0.6 | 14.7 ± 0.6 | hydrogen shift, carried by another molecule |
| CO/C=N\OCC=O | 42.6 ± 0.6 | -42.5 ± 0.6 |  |